Calculated relative energies of isomers, kJ/mol (gas phase, no zero-point energy; best shapes found; machine-learned potential, ±2 kJ/mol)

isomer,energy
COC(=O)SC,0
COC(=S)OC,86
COC1(O)CS1,119
CSC1(O)CO1,146

isomer,energy
CC1CCC=CC1=S,0
CC1CCC=C=C1S,193
C[C@@]12CCC=C1[C@H]2S,248

isomer,energy
CN1C[C@@H](O)C(=N)[C@@](C)(O)N1,0
CN1CC(O)=C(N)C(C)(O)N1,1
CC(=O)/C(N)=C(/O)CN(C)N,20

isomer,energy
N#CC(O)(Br)CN,0
NCC1(O)N=C1Br,139
N/C=C(\O)N[C]Br,163
NC/C(O)=N\[C]Br,172

isomer,energy
C#C/C(=C/C=O)NSN,0
C#C/C(CC=O)=N\SN,25
C#CC(/C=C/O)=N\SN,38
C=C=C(CC=O)[N-][S+]=N,67
C=COC=C=C=NSN,124

isomer,energy
C=NC(C)C(=C)N,0
C=NC/C(N)=C/C,6
CC1C(=N)CN1C,44
CCN1CC(=N)C1,53
CC1N2CC1(N)C2,164